Computed reactant, transition state and product (gas phase, no zero-point energy; from a machine-learned potential, ±0.6 kcal/mol)

C[C@@H]1CC[C@H](C)[C@]12CN2 → C/N=C1\[C@H](C)CC[C@@H]1C

24
reactant, positions in Å
C -0.12 -2.40 -0.32
C 0.61 -1.11 -0.01
C 1.12 -0.36 -1.24
C 1.48 1.01 -0.67
C 0.33 1.34 0.30
C -0.73 2.21 -0.38
C -0.20 -0.04 0.72
C -1.61 -0.26 1.12
N -0.54 -0.24 2.14
H -0.50 -2.88 0.58
H -0.96 -2.23 -0.99
H 0.55 -3.11 -0.80
H 1.48 -1.33 0.62
H 0.32 -0.27 -1.97
H 1.96 -0.86 -1.72
H 2.42 0.93 -0.12
H 1.61 1.78 -1.43
H 0.69 1.86 1.19
H -1.15 1.70 -1.25
H -0.29 3.15 -0.71
H -1.55 2.45 0.30
H -2.29 0.57 1.17
H -2.07 -1.21 0.89
H -0.31 -1.19 2.40

24
transition state, 67.7 kcal/mol above the reactant
C -0.21 -2.33 -0.48
C 0.65 -1.14 -0.11
C 1.10 -0.28 -1.29
C 1.52 1.03 -0.63
C 0.39 1.31 0.37
C -0.77 2.03 -0.32
C 0.05 -0.12 0.90
C -1.44 -0.34 1.39
N 0.11 -0.41 2.23
H -0.53 -2.88 0.41
H -1.09 -2.03 -1.04
H 0.35 -3.02 -1.11
H 1.55 -1.51 0.39
H 0.27 -0.12 -1.98
H 1.91 -0.75 -1.86
H 2.46 0.88 -0.10
H 1.66 1.85 -1.34
H 0.73 1.90 1.21
H -1.24 1.41 -1.08
H -0.40 2.94 -0.81
H -1.54 2.34 0.39
H -1.99 0.59 1.34
H -1.85 -1.20 0.87
H -1.41 -0.63 2.48

24
product, -14.1 kcal/mol relative to the reactant
C 0.22 -2.51 -0.58
C 0.88 -1.21 -0.18
C 1.38 -0.34 -1.33
C 1.47 1.06 -0.71
C 0.21 1.16 0.16
C -0.99 1.67 -0.65
C -0.02 -0.28 0.61
C -1.65 0.20 2.24
N -0.82 -0.72 1.49
H -0.16 -3.04 0.29
H -0.63 -2.32 -1.25
H 0.92 -3.16 -1.11
H 1.73 -1.43 0.47
H 0.65 -0.35 -2.14
H 2.33 -0.68 -1.74
H 2.36 1.12 -0.08
H 1.53 1.86 -1.45
H 0.36 1.82 1.01
H -1.16 1.04 -1.53
H -0.81 2.68 -1.00
H -1.90 1.66 -0.06
H -1.29 1.23 2.24
H -2.66 0.18 1.84
H -1.70 -0.14 3.27

Bond lengths, start to saddle to product (Å; atoms in order): C7–C8 1.48, 1.58, 2.35; N9–H24 1.02, 1.55, 2.07; C8–H24 2.04, 1.13, 1.09